Calculated reactions, lowest barriers found (gas phase, no zero-point energy; reactants and products apart; closed-shell steps only)

product, barrier, reaction energy (kJ/mol)

# CC1(C)PC1N.CCPC(C)=O
CCP[C@H](C)OP1[C@@H](N)C1(C)C	245 ± 4	-69 ± 4
C.CCPC(=O)P1C(N)C1(C)C	326 ± 4	-25 ± 4

# C[C@H]1C[C@@]1(C)C[C@H](C)F
CC(C)=C(C)CC(C)F	283 ± 3	-32 ± 3
C=C(CC(C)F)C(C)C	328 ± 9	-23 ± 3

# O=C1C[C@H]2CCO[C@@]2(F)S1
F.O=C1CC2=C(OCC2)S1	211 ± 3	90 ± 3
O=C(F)CC1CCOC1=S	216 ± 3	4 ± 3
O=C1CC(C(F)=S)CCO1	217 ± 3	40 ± 3
O=C=C[C@H]1CCO[C@@]1(F)S	278 ± 3	128 ± 3
O=C1CC(C(=O)F)CCS1	307 ± 3	-38 ± 3
OC1=C[C@H]2CCO[C@@]2(F)S1	310 ± 3	78 ± 3
C=C[C@@H]1CC(=O)S[C@@]1(O)F	340 ± 3	37 ± 3